Calculated reactions, lowest barriers found (electronic energies, gas phase; reactants and products apart; closed-shell steps only; machine-learned potential, ±0.9 kcal/mol)

Start: N.Nc1ccc(CS(=O)(=O)Cl)cc1
→ Cl.N=S(=O)(O)Cc1ccc(N)cc1: reaction energy 20.3 kcal/mol; barrier 56.0 kcal/mol
→ NC1(N)C=CC(CS(=O)(=O)Cl)=CC1: reaction energy 19.3 kcal/mol; barrier 69.4 kcal/mol
→ N[C@H]1C=CC(CS(=O)(=O)Cl)=C[C@@H]1N: reaction energy 24.4 kcal/mol; barrier 75.4 kcal/mol